Hydrogen shift, calculated (electronic energies, gas phase; closed-shell steps only; machine-learned potential, ±0.6 kcal/mol)

(barrier, reaction energy; kcal/mol)
CC1=C=NN(C)NCP1 | CC1=PC[NH2+]N(C)N=[C-]1 | 48.3 | 35.1
C[C@H]1CN[C@H](CO)C1=S | CC1=C([S-])C(CO)[NH2+]C1 | 50.5 | 21.8
NCSC1[BH-](CN)NC1=[NH2+] | NCS[C@H]1B(CN)N[C@H]1N | 54.3 | -7.7
O=C/N=C1\CNSC1 | [O-]/C=N\C1=CN[SH+]C1 | 56.8 | 45.0
C=CN1C(=C)[BH2-][NH2+]C1=C | C=C[NH+]1C(=C)[BH2-]NC1=C | 57.4 | 23.2
N=CC1=C(NS)NNC1 | N=CC1C[N-][NH+]=C1NS | 61.0 | 23.7
CC1=C(S)NCC1 | CC1C[CH-][NH+]=C1S | 61.2 | 29.2
CNCN1CC(F)CO1 | CNC[NH+]1CC(F)[CH-]O1 | 69.0 | 63.7
CO[C@@]1(Cl)[C@@H](C)CNN[C@H]1C | CO[C@@]1(Cl)[C-](C)C[NH2+]N[C@H]1C | 71.1 | 66.3
O=C1CNC(Br)=N1 | [O-]c1c[nH]c(Br)[nH+]1 | 72.7 | 15.3
CCN1NCC/C1=N\C | CC[NH+]1NCC=C1[N-]C | 79.8 | 41.4
C=CC(OC#N)c1ccccc1 | C=C/C(OC#N)=C1/C=CC=CC1 | 90.1 | 26.8